[1,4] hydrogen shift, calculated barrier and reaction energy (gas phase, electronic energies; closed-shell steps only; from a machine-learned potential)

(barrier, reaction energy; kcal/mol)
- N#CCCC(=N)[O-] → N#C[CH-]CC(N)=O: 18.9 ± 0.5, +12.9 ± 0.5
- CC1=C=C(N=S)N1 → CC1=C=C(N=[SH+])[N-]1: 29.4 ± 2.1, -2.5 ± 2.1
- C=C(/C=N/C)N(C)O → C/N=C/C(C)=[N+](\C)[O-]: 32.6 ± 0.6, -5.9 ± 0.6
- CSC#CCC(=S)S → C[S+]=C=CCC(=S)[S-]: 37.0 ± 2.1, +36.4 ± 2.1
- O=C(P)C(=O)SS → [O-]C(=P)/C(O)=[S+]/S: 37.7 ± 0.5, +32.9 ± 0.5
- C=NCP1CC(N)C[SiH2]1 → C=[NH+]CP1CC(N)C[SiH-]1: 46.0 ± 0.6, +45.8 ± 0.6
- C=CC1=NSC(=C=S)C1 → C=Cc1cc([C]S)sn1: 49.8 ± 0.6, +20.6 ± 0.6
- C=C(O)/C(N)=C(/C)N → CC(=[NH2+])/C([NH-])=C(/C)O: 55.7 ± 0.6, +29.3 ± 2.1
- C=C/C(SS)=C(N)\C(N)=C\C → C=CC(=S=S)C(N)/C(N)=C/C: 57.7 ± 2.1, +11.7 ± 0.8
- C=CN1CC(=O)C=CC1=C → C=C=[N+]1CC([O-])=CCC1=C: 85.7 ± 2.1, +74.9 ± 2.1